Lowest calculated barriers found (electronic energies, gas phase; products apart; from a machine-learned potential)

Reactant: CC=C=C(O)CC(C)C
Product: C/C=C\C(=O)CC(C)C
Barrier: 194 ± 2 kJ/mol
Reaction energy: -101 ± 2 kJ/mol

Reactant: CC=C=C(O)CC(C)C
Product: C=C(C)C.CCC#CO
Barrier: 255 ± 2 kJ/mol
Reaction energy: +141 ± 2 kJ/mol

Reactant: CC=C=C(O)CC(C)C
Product: C/C=C\C(O)=C/C(C)C
Barrier: 278 ± 2 kJ/mol
Reaction energy: -52 ± 2 kJ/mol

Reactant: CC=C=C(O)CC(C)C
Product: C=CC#CCC(C)C.O
Barrier: 310 ± 2 kJ/mol
Reaction energy: +54 ± 2 kJ/mol

Reactant: CC=C=C(O)CC(C)C
Product: CC(C)C.CC=C=C=O
Barrier: 383 ± 9 kJ/mol
Reaction energy: +71 ± 2 kJ/mol

Reactant: CC=C=C(O)CC(C)C
Product: C[C@@H]1CC(O)=C[C@H](C)C1
Barrier: 391 ± 2 kJ/mol
Reaction energy: -146 ± 2 kJ/mol

Reactant: CCON(C)[SiH2]O
Product: CCO[NH+](C)[SiH2][O-]
Barrier: 167 ± 2 kJ/mol
Reaction energy: +106 ± 2 kJ/mol

Reactant: CCON(C)[SiH2]O
Product: CCO[SiH](O)NC
Barrier: 177 ± 2 kJ/mol
Reaction energy: -328 ± 2 kJ/mol

Reactant: CCON(C)[SiH2]O
Product: CCO[SiH2]N(C)O
Barrier: 206 ± 2 kJ/mol
Reaction energy: +21 ± 2 kJ/mol

Reactant: CCON(C)[SiH2]O
Product: C=N[SiH2]O.CCO
Barrier: 235 ± 2 kJ/mol
Reaction energy: -63 ± 2 kJ/mol

Reactant: CCON(C)[SiH2]O
Product: C=C.CN(O)[SiH2]O
Barrier: 274 ± 2 kJ/mol
Reaction energy: +85 ± 2 kJ/mol

Reactant: CCON(C)[SiH2]O
Product: CC=O.CN[SiH2]O
Barrier: 309 ± 2 kJ/mol
Reaction energy: -120 ± 2 kJ/mol